Computed activation energies (gas phase, electronic energies; relative to separate molecules; closed-shell steps only; from a machine-learned potential)

Start: CN1NC=C1P.OB1NCC1Br

| product | barrier (kcal/mol) | kind |
|---|---|---|
| C[N+]1=NC[C-]1P.OB1NCC1Br | 22.3 ± 0.8 |  |
| C[NH+]1NC(N2CC(Br)B2O)[C-]1P | 52.4 ± 0.9 | addition |


Start: CC1=C(N)NCSC1

| product | barrier (kcal/mol) | kind |
|---|---|---|
| C=C(C)C(=N)N.C=S | 39.5 ± 0.6 | retro-[4+2] cycloaddition |
| CC1=C([NH3+])[N-]CSC1 | 53.5 ± 0.6 | [1,3] hydrogen shift |
| CC1=C([NH-])[NH2+]CSC1 | 54.0 ± 0.6 | [1,3] hydrogen shift |
| C=N/C(N)=C(/C)CS | 60.1 ± 0.6 |  |
| C=C1CSCNC1=N.[H][H] | 68.4 ± 0.6 | loss of hydrogen |
| CC1CSCN=C1N | 74.7 ± 0.6 | [1,3] hydrogen shift |


Start: ClCC1CCC1

| product | barrier (kcal/mol) | kind |
|---|---|---|
| C=C1CCC1.Cl | 61.8 ± 0.4 | loss of hydrogen chloride |
| ClC1CCCC1 | 62.1 ± 0.4 |  |
| C1C[C@H]2C[C@@H]12.Cl | 65.7 ± 0.5 | loss of hydrogen chloride |
| C=C.C=CCCl | 66.6 ± 2.0 | retro-[2+2] cycloaddition |
| CC1(Cl)CCC1 | 68.9 ± 0.4 |  |
| C=CCCCCl | 76.3 ± 2.0 |  |
| CC/C=C/CCl | 78.4 ± 2.0 |  |
| C=CC(C)CCl | 78.6 ± 2.0 |  |
| C=C(CC)CCl | 79.4 ± 2.0 |  |
| ClC=C1CCC1.[H][H] | 116.5 ± 0.5 | loss of hydrogen |


Start: C[SiH](Cl)CC=C=N

| product | barrier (kcal/mol) | kind |
|---|---|---|
| C[Si@@]1(Cl)C[C@H]1C=N | 50.1 ± 0.5 |  |
| C[SiH](Cl)NC1=CC1 | 59.6 ± 0.5 |  |
| C[SiH](Cl)CCC#N | 64.5 ± 0.5 |  |
| C[Si@@H](Cl)C[C@@H]1C=N1 | 65.8 ± 0.5 |  |
| C=CC#N.C[SiH2]Cl | 66.1 ± 0.5 |  |
| C[SiH](Cl)/C=C/C#N.[H][H] | 69.8 ± 0.5 | loss of hydrogen |


Start: C=CC[C@@H]1CC[C@H]1O

| product | barrier (kcal/mol) | kind |
|---|---|---|
| C=CC.OC1=CCC1 | 63.8 ± 0.3 | loss of propene |
| C[C@H]1C[C@@H]2CC[C@H]2O1 | 71.3 ± 0.4 |  |
| C=CCC=C.C=CO | 74.1 ± 2.0 | retro-[2+2] cycloaddition |
| C=CCC(C=O)CC | 77.2 ± 0.3 |  |
| C=CCCCCC=O | 77.5 ± 0.3 |  |
| C1CO[C@@H]2CC[C@H]2C1 | 81.9 ± 0.3 |  |


Start: CC1CNC1(Cl)Cl

| product | barrier (kcal/mol) | kind |
|---|---|---|
| CC1CN=C1Cl.Cl | 25.2 ± 0.5 | loss of hydrogen chloride |
| C=CC.N=C(Cl)Cl | 68.7 ± 2.1 | retro-[2+2] cycloaddition |


Start: C=CNC(=C)OC(=C)C=C

| product | barrier (kcal/mol) | kind |
|---|---|---|
| C=C=CCCC(=O)NC=C | 39.2 ± 0.7 | [3,3] sigmatropic shift |


Start: CC1=C=CCCC1=S

| product | barrier (kcal/mol) | kind |
|---|---|---|
| CC1=C2C=CCC12S | 50.4 ± 0.6 |  |
| C=C1C=CCCC1=S | 50.5 ± 0.6 | [1,3] hydrogen shift |
| CC1=C=CCC=C1S | 60.7 ± 0.6 | [1,3] hydrogen shift |
| C[C@@]12C(=S)C[C@H]3[C@@H]1[C@H]32 | 82.1 ± 2.1 |  |


Start: OC1NC=C1P

| product | barrier (kcal/mol) | kind |
|---|---|---|
| N=C/C(P)=C/O | 27.1 ± 0.4 | ring opening |
| N=C/C(P)=C\O | 28.6 ± 0.4 | ring opening |
| O.PC1=CN=C1 | 66.2 ± 0.4 | loss of water |
| OC1=NCC1P | 71.1 ± 0.4 |  |


Start: CC[C@@H]1C[C@]1(C)[SiH3]

| product | barrier (kcal/mol) | kind |
|---|---|---|
| CCCCC(C)=[SiH2] | 67.7 ± 2.1 |  |
| C=C([SiH3])CCCC | 72.2 ± 0.5 |  |
| C=C([SiH3])C(C)CC | 76.0 ± 2.1 |  |


Start: O=C[C@@H]1CC[C@@H]1C1CC1

| product | barrier (kcal/mol) | kind |
|---|---|---|
| C=CC(/C=C\O)C1CC1 | 64.1 ± 2.0 |  |
| C=C(C)[C@H]1CC[C@H]1C=O | 71.4 ± 0.5 |  |


Start: CN(C)[C@@H]1CC[C@@H]1Cl

| product | barrier (kcal/mol) | kind |
|---|---|---|
| C=C.CN(C)/C=C\Cl | 65.1 ± 2.1 | retro-[2+2] cycloaddition |
| CN(C)[C@H]1C[C@@H](Cl)C1 | 81.6 ± 0.6 |  |
| C[NH+](C)[CH-]C/C=C/Cl | 89.4 ± 0.6 |  |